[1,5] hydrogen shift, calculated barrier and reaction energy (electronic energies, gas phase; closed-shell steps only; machine-learned potential, ±0.6 kcal/mol)

(barrier, reaction energy; kcal/mol)
Cc1n[nH]c(Br)c1C | Cc1[nH]nc(Br)c1C | 48 | -1
CCC/N=C(/O)C(C)=O | CC/C=N/C(O)=C(/C)O | 42 | 16
C=C1CN=NC1=O | C=C1C=NN=C1O | 103 | -4
C=C(C)C1=C(C)COC1 | C=C1COCC1=C(C)C | 40 | 3
CC(N)(N)C(N)C1=C(N)N1 | CC(N)(N)C([NH3+])C1=C([NH-])N1 | 22 | 16
CC(C)=CC=O | C=C(C)/C=C\O | 32 | 9
C/C=C/N=C(\C)SC | C=C(/N=C\CC)SC | 45 | 10
O=C=C=C=C1CC12CO2 | O=CC#CC1=CC12CO2 | 71 | 9
C=NC(OC)=C(C)C | C=C(C)/C(=N\C)OC | 33 | -7
C=N/C(=C\C)C1(C)CO1 | C=C/C(=N\C)C1(C)CO1 | 37 | 1